Calculated reactions, lowest barriers found (gas phase, no zero-point energy; relative to separate molecules; closed-shell steps only; from a machine-learned potential, ±9 kJ/mol)

reaction, barrier, reaction energy (kJ/mol)
CSC(=O)NN.O=CN=C=C=S>>CSC(=O)N(N)C(O)N=C=C=S  169  -63